Loss of acetic acid, calculated (gas phase, no zero-point energy; products apart; closed-shell steps only; from a machine-learned potential, ±0.03 eV)

(barrier, reaction energy; eV)
C=CCN(CCl)OC(C)=O | C=C/C=N\CCl.CC(=O)O | 2.00 | -0.94
C=C(OC(C)=O)C1CO1 | C=C=C1CO1.CC(=O)O | 3.24 | 1.58
C=CCN(CCl)OC(C)=O | C=C/C=N/CCl.CC(=O)O | 2.03 | -1.20
CO/C(=N/O)C(C)=O | CC(=O)O.COC#N | 2.42 | -1.37
C=CCN(CCl)OC(C)=O | C=CC/N=C/Cl.CC(=O)O | 1.91 | -0.93